Loss of carbon dioxide: 4 computed examples (gas phase, no zero-point energy; products apart; closed-shell steps only; machine-learned potential, ±3 kJ/mol)

barrier, reaction energy in kJ/mol
CC1(C#N)OC(=O)SCS1>>C[C-](C#N)[S+]1CS1.O=C=O  146  81
NCCC#CC(=O)O>>C#CCCN.O=C=O  267  -29
NN1OCCCOC1=O>>NN1CCCO1.O=C=O  236  -65
O=C(O)[C@@]12CC[C@@H](C1)OC2>>C1C[C@H]2C[C@@H]1CO2.O=C=O  323  -16